Calculated relative energies of isomers, kcal/mol (electronic energies, gas phase; best shapes found; machine-learned potential)

isomer,energy
CC1=NO[C@H]2C[C@@H]1[C@H](N)S2,0.0
CC(/C=C/N)(CC=S)N=O,42.0 ± 0.7
C=CSC(N)/C=C(/C)N=O,43.9 ± 0.7
C=CS[C@H]1N[C@@H]1/C(C)=[NH+]/[O-],49.9 ± 0.7

isomer,energy
CNNC1C=COCN1,0.0
C=C1OCNC1NNC,1.3 ± 0.6
C#CC(NCO)NNC,26.2 ± 0.6
C#CC([N-]NC)[NH2+]CO,81.0 ± 0.6

isomer,energy
FC1CSC/C(=C/Cl)O1,0.0
O=C(CCl)CS/C=C\F,8.7 ± 0.6
C=C(CCl)OC(F)C=S,20.2 ± 0.6

isomer,energy
N#Cc1ccc(C/C([O-])=C(\O)c2ccccc2)cc1,0.0
N#Cc1ccc(CC([O-])(C=O)c2ccccc2)cc1,4.9 ± 1.3
N#Cc1ccc(CC(=O)C([O-])c2ccccc2)cc1,6.6 ± 1.3